Loss of hydrogen cyanide: 7 computed examples (gas phase, no zero-point energy; products apart; closed-shell steps only; machine-learned potential, ±0.6 kcal/mol)

reaction energy, barrier in kcal/mol
C#C[C@](C)(C=N)O[C@@H](C)C=C → C#N.C=C=C(C)OC(C)C=C: 4, 46
C=NC(C)(F)C(Cl)=C=O → C#N.C/C(F)=C(\Cl)C=O: -1, 50
C=CC(F)N=C → C#N.C/C=C/F: 5, 49
N#CC(=O)C(Cl)CS → C#N.O=C1SCC1Cl: 7, 62
C=N[C@]1(Br)C[C@H](C)ON1C → C#N.C[C@H]1C[C@H](Br)N(C)O1: 4, 73
C=NC(CS)N=O → C#N.O/N=C/CS: -14, 38
C=NC(C)(F)C(Cl)=C=O → C#N.C/C(F)=C(/Cl)C=O: 0, 52